Calculated reactions (gas phase, no zero-point energy; relative to separate molecules; closed-shell steps only)

Start: C=C1CC(=O)C(S)C1
  C=C(C)CC(=O)C=S   barrier 43.2 ± 0.6 kcal/mol
  C[C@@]12CC(=O)[C@@H](C1)S2   barrier 45.5 ± 2.1 kcal/mol
  C=C(C)CC1SC1=O   barrier 66.3 ± 0.6 kcal/mol
  C[C@@]12CC(=O)[C@]1(S)C2   barrier 71.5 ± 0.6 kcal/mol
  C=C1C=C(O)C(S)C1   barrier 72.7 ± 0.6 kcal/mol
  C=C(CC=O)CC=S   barrier 73.4 ± 2.1 kcal/mol
  C=C1CC(O)=C(S)C1   barrier 75.1 ± 0.6 kcal/mol
  C=C(/C=C/[O-])CC=[SH+]   barrier 77.0 ± 2.1 kcal/mol


Start: C#CCC#CC#COCSC
  CSCOC#CC#CC1C=C1   barrier 68.7 ± 0.8 kcal/mol


Start: C=CC(C)(C)C(=O)SC
  C=CC(C)(C)C(=S)OC   barrier 63.9 ± 0.6 kcal/mol
  C=CC(C)(SC)C(C)=O   barrier 72.2 ± 0.7 kcal/mol
  C#C.CSC(O)=C(C)C   barrier 76.7 ± 0.6 kcal/mol
  CC1CSC(=O)C1(C)C   barrier 86.5 ± 0.6 kcal/mol
  CC1(C)CCCSC1=O   barrier 102.7 ± 0.7 kcal/mol
  C=CC(C)(C)C=O.C=S   barrier 120.5 ± 0.7 kcal/mol


Start: CC(S)=C(N)N.CC1=CC1(N)F
  CC(=S)C(N)(N)[C@@H]1[C@@H](C)[C@]1(N)F   barrier 15.4 ± 0.8 kcal/mol
  C[C@@]1([C@@](C)(S)C(=N)N)C[C@@]1(N)F   barrier 21.2 ± 0.8 kcal/mol
  C/C(S)=C(\N)N[C@@]1(C)C[C@@]1(N)F   barrier 41.3 ± 0.9 kcal/mol


Start: C=C=NSC#CS
  N#CCC(S)=C=S   barrier 7.3 ± 0.5 kcal/mol
  C=C=N.S=C=C=S   barrier 40.6 ± 0.5 kcal/mol


Start: C=C(ON)/C(C)=N/C(N)=O
  C=C(/N=C(/N)O)C(=C)ON   barrier 31.4 ± 0.7 kcal/mol
  C=C(ON)/C(C)=[NH+]/C(=N)[O-]   barrier 44.5 ± 0.7 kcal/mol
  C=C(ON)/C(C)=N/C(=N)O   barrier 48.1 ± 0.7 kcal/mol


Start: CC1([SiH3])NCCS1
  C/C([SiH3])=N\CCS   barrier 44.3 ± 0.5 kcal/mol
  C/C([SiH3])=N/CCS   barrier 45.0 ± 0.5 kcal/mol
  CC(=[SiH2])NCCS   barrier 52.5 ± 0.5 kcal/mol
  C=C([SiH3])NCCS   barrier 53.0 ± 0.5 kcal/mol
  C=CSC(C)(N)[SiH3]   barrier 76.2 ± 0.5 kcal/mol
  C=NC(C)([SiH3])SC   barrier 97.5 ± 0.5 kcal/mol


Start: CCC(C)(C#CCO)CC
  C#CC(C)(CC)CC.C=O   barrier 85.3 ± 0.4 kcal/mol


Start: CCC(=O)C(N)NNC(C)=N
  CCC(=O)/C=N/NC(C)=N.N   barrier 48.6 ± 0.8 kcal/mol
  CCC(=O)C([NH3+])[N-]NC(C)=N   barrier 55.8 ± 0.8 kcal/mol
  C.CCC(=O)C(N)NN=C=N   barrier 96.0 ± 0.8 kcal/mol


Start: CCC1(F)CC1(C)C
  C/C=C1/CC1(C)C.F   barrier 66.5 ± 0.6 kcal/mol
  C/C=C1\CC1(C)C.F   barrier 66.7 ± 0.6 kcal/mol
  CCC1=CC1(C)C.F   barrier 73.3 ± 0.6 kcal/mol
  C/C=C(\F)C(C)(C)C   barrier 76.9 ± 2.1 kcal/mol


Start: CSC(C)(O)N(C)P
  CC(=O)N(C)P.CS   barrier 28.8 ± 0.6 kcal/mol
  CNP.CSC(C)=O   barrier 41.4 ± 0.6 kcal/mol
  C=C(O)N(C)P.CS   barrier 45.1 ± 0.6 kcal/mol
  CC(O)=S.CN(C)P   barrier 72.8 ± 0.6 kcal/mol
  C=C(O)SC.CNP   barrier 74.3 ± 0.6 kcal/mol


Start: C=C(C)C(C)(C)[SiH3]
  CC(C)=C(C)C[SiH3]   barrier 45.5 ± 0.5 kcal/mol
  CC1(C)[SiH2]C1(C)C   barrier 53.8 ± 0.5 kcal/mol